Loss of hydrogen, calculated (gas phase, electronic energies; products apart, ions in contact; closed-shell steps only; from a machine-learned potential)

(barrier, reaction energy; kcal/mol)
- [BH3-]/[O+]=C(\C)CC=C → BOC(=C)CC=C.[H][H]: 28.4 ± 0.5, 2.0 ± 0.5
- CC(N)([SiH3])CCN → CC1(N)CCN[SiH2]1.[H][H]: 49.2 ± 0.5, -0.9 ± 0.5
- N=CC(=O)[SiH2]CO → N=CC(=O)[SiH]1CO1.[H][H]: 63.5 ± 0.5, 24.6 ± 0.5
- CC(=O)CC(O)[SiH3] → CC(=O)CC1O[SiH2]1.[H][H]: 66.7 ± 0.5, 23.8 ± 0.5
- C=[O+]CBr → BrC1=[O+]C1.[H][H]: 74.4 ± 0.3, 46.6 ± 0.3
- CCCCCC(O)O → CCCCCC(=O)O.[H][H]: 81.8 ± 0.4, 7.9 ± 0.3
- NCCNP → NC1CNP1.[H][H]: 95.7 ± 0.3, 32.2 ± 0.3
- O=CCC(=O)CCO → O=CCC(=O)CC=O.[H][H]: 95.7 ± 0.3, 27.3 ± 0.3
- CC(=O)CC(O)C(F)(F)F → CC(=O)CC(=O)C(F)(F)F.[H][H]: 97.8 ± 0.7, 33.0 ± 0.7
- CCB(N)O → CC1OB1N.[H][H]: 113.0 ± 0.4, 63.8 ± 0.4